Calculated relative energies of isomers, kJ/mol (gas phase, no zero-point energy; best shapes found)

isomer,energy
N#CCC1CCN=CO1,0
N#CC/C=C/CNC=O,1 ± 3
C=CC(CC#N)OC=N,63 ± 3

isomer,energy
CC(=O)C(C)(S)Cl,0
CC(=S)C(C)(O)Cl,11 ± 2
C/C(O)=C(/S)CCl,18 ± 2
C=C(S)C(C)(O)Cl,32 ± 2
C=C(S)C(O)CCl,58 ± 2

isomer,energy
C=CC(=O)CF,0
C/C=C(/F)C=O,3 ± 2
C=CC(F)C=O,20 ± 2
C=CC1(F)CO1,78 ± 2
C=C=C(F)CO,117 ± 2
C=C[C-](F)[O+]=C,245 ± 9

isomer,energy
C=C(CBr)NC=O,0
Br/C=C1/COCN1,84 ± 2
C=N/C(=C\Br)CO,127 ± 2

isomer,energy
CC1=NCC(CF)=C1Cl,0
FCC1CN=CC=C1Cl,26 ± 3
FCC1CN2CC2=C1Cl,248 ± 3
FCC1=C(Cl)[C-]2C[NH+]2C1,304 ± 3

isomer,energy
CC1CC(=N)C=C1Cl,0
CC(C)/C(Cl)=C\C#N,11 ± 2
CCC/C(Cl)=C\C#N,14 ± 2
C[C@H]1C[C@]1(Cl)CC#N,52 ± 2
C[C@H]1C[C@]1(Cl)C=C=N,160 ± 2